Substituent effects on [R]CC(=O)C=C(O)c1ccncc1 ([1,5] hydrogen shift), computed (electronic energies, gas phase; lowest routes found; ±4 kJ/mol)

R = methoxymethyl: COCCC(=O)/C=C(\O)c1ccncc1 → COCC/C(O)=C/C(=O)c1ccncc1

barrier, kJ/mol
N#CCC(=O)/C=C(\O)c1ccncc1 → N#CC/C(O)=C/C(=O)c1ccncc1: 14
NC(=O)CC(=O)/C=C(\O)c1ccncc1 → NC(=O)C/C(O)=C/C(=O)c1ccncc1: 14
O=C(/C=C(\O)c1ccncc1)CCF → O=C(/C=C(\O)CCF)c1ccncc1: 20
COCCC(=O)/C=C(\O)c1ccncc1 → COCC/C(O)=C/C(=O)c1ccncc1: 21
O=C(O)CCC(=O)/C=C(\O)c1ccncc1 → O=C(O)CC/C(O)=C/C(=O)c1ccncc1: 23